Isomers, calculated energies in kcal/mol (electronic energies, gas phase; best shapes found; ±0.6 kcal/mol)

CC1CCC(Cl)=C1N  0.0
CC(C)C(N)=C=CCl  34.5
C#CC(N)(Cl)C(C)C  36.2
CC(C)C1(Cl)[C-]=C[NH2+]1  91.7